Calculated reactions, lowest barriers found (gas phase, electronic energies; reactants and products apart; closed-shell steps only; from a machine-learned potential)

BC(=C)N.CN[C@@H]1O[C@@H]1F
- BC(=C)N[C@H](F)[C@@H](O)NC: reaction energy -32.9 ± 0.7 kcal/mol   activation energy 53.5 ± 0.7 kcal/mol

C=C(C)C(=C)[SiH](N)CONC
- C=C(C)C(=C)[SiH](N)NC.C=O: reaction energy -37.9 ± 0.8 kcal/mol   activation energy 42.5 ± 0.8 kcal/mol  (loss of formaldehyde)
- CNOC[SiH](N)C1=C(C)CC1: reaction energy 6.6 ± 0.8 kcal/mol   activation energy 43.3 ± 0.8 kcal/mol  (ring closure (ring of 4))
- C=C(C)C(=C)[SiH](N)C=O.CN: reaction energy -19.0 ± 0.8 kcal/mol   activation energy 63.7 ± 0.8 kcal/mol  (loss of methylamine)

C/C=C(\Br)CN(C)N
- C=C(Br)CC.CN=N: reaction energy 13.2 ± 0.6 kcal/mol   activation energy 52.5 ± 0.6 kcal/mol
- C/C=C(/C)Br.CN=N: reaction energy 10.6 ± 0.6 kcal/mol   activation energy 99.6 ± 0.6 kcal/mol

CON(C)C#CC=O
- C=O.CN=C=CC=O: reaction energy -42.1 ± 0.6 kcal/mol   activation energy 25.9 ± 0.6 kcal/mol  (loss of formaldehyde)

C=C(C)CC(Cl)(CC)N=C=N
- C=C(C)CC(=N)/N=C(\Cl)CC: reaction energy -3.0 ± 0.8 kcal/mol   activation energy 31.6 ± 0.8 kcal/mol  ([3,3] sigmatropic shift)
- C=C(C)C/C(CC)=N\C#N.Cl: reaction energy 7.2 ± 0.8 kcal/mol   activation energy 41.1 ± 0.8 kcal/mol  (loss of hydrogen chloride)
- C=C(C)C/C(CC)=N/C#N.Cl: reaction energy 7.2 ± 0.8 kcal/mol   activation energy 41.2 ± 0.8 kcal/mol  (loss of hydrogen chloride)
- C=C(C)C/C(Cl)=C\C.N#CN: reaction energy 16.3 ± 0.8 kcal/mol   activation energy 54.2 ± 0.8 kcal/mol
- CCC1(Cl)C=C(C)CC(=N)N1: reaction energy -23.9 ± 0.8 kcal/mol   activation energy 61.7 ± 0.8 kcal/mol
- C=C(C)CC(Cl)(CC)NC#N: reaction energy -2.9 ± 0.8 kcal/mol   activation energy 79.8 ± 0.8 kcal/mol
- C=C(C)C/C(Cl)=N/C#N.CC: reaction energy 14.5 ± 0.8 kcal/mol   activation energy 90.9 ± 0.8 kcal/mol  (loss of ethane)

CC(C)C(=C=C=O)OCl
- CC(C)C(=O)C(Cl)=C=O: reaction energy -55.6 ± 0.6 kcal/mol   activation energy 29.4 ± 2.1 kcal/mol  ([1,3] shift of a group)
- C=CC.Cl.O=C=C=C=O: reaction energy -28.6 ± 0.7 kcal/mol   activation energy 32.0 ± 2.1 kcal/mol
- C=CC.O=CC#COCl: reaction energy 51.8 ± 0.6 kcal/mol   activation energy 77.8 ± 0.6 kcal/mol  (loss of propene)

C[Si@@H]1CCC(C)(C)[C@H]1Cl
- C[Si]1=CC(C)(C)CC1.Cl: reaction energy 39.4 ± 0.6 kcal/mol   activation energy 69.9 ± 0.6 kcal/mol  (loss of hydrogen chloride)
- C=C(C)CC[SiH](C)CCl: reaction energy 15.6 ± 0.6 kcal/mol   activation energy 80.7 ± 2.1 kcal/mol
- C=[SiH]C(Cl)C(C)(C)CC: reaction energy 45.4 ± 0.6 kcal/mol   activation energy 89.7 ± 0.6 kcal/mol
- C.C=C1CC[Si@@H](C)[C@@H]1Cl: reaction energy 21.3 ± 0.6 kcal/mol   activation energy 92.7 ± 2.1 kcal/mol  (loss of methane)

C=NC(C)(C)OC(=O)Cl
- C=NC(C)(C)Cl.O=C=O: reaction energy -16.7 ± 0.6 kcal/mol   activation energy 22.8 ± 0.6 kcal/mol  (loss of carbon dioxide)
- C=NC(=C)C.O=C(O)Cl: reaction energy 18.9 ± 0.6 kcal/mol   activation energy 30.6 ± 0.6 kcal/mol
- C=NC(=O)Cl.CC(C)=O: reaction energy 15.3 ± 0.6 kcal/mol   activation energy 47.1 ± 0.6 kcal/mol  (loss of acetone)
- CC(C)(O)/N=C\C(=O)Cl: reaction energy 5.6 ± 0.6 kcal/mol   activation energy 86.4 ± 0.6 kcal/mol